Ring closure (ring of 6), calculated (gas phase, no zero-point energy; from a machine-learned potential, ±0.03 eV)

(reaction energy, barrier; eV)
- C=C/C=C(/N=C/C)C(F)=C=O → C/C=N/C1=C(F)C(=O)CC=C1: -1.68, 0.46
- CC(/C=N\C#CBr)=C(\N)O → CC1=CN=C=C(Br)C1(N)O: 0.41, 1.19
- C#C/C=C(C)\C(Br)=N\C#N → CC1=C(Br)N(C#N)C=C=C1: 0.71, 1.20
- C=C=N/C=C(/C)C1CPN1 → C=C1[N-]C=C(C)C2CP[NH+]12: 0.50, 0.71
- C=CC(F)=C=C=S → FC1=CCSC#C1: 1.24, 1.64
- C=C=C=C(N)C(C)=C=NC → C/N=C1\CC#CC(N)=C1C: 0.05, 1.28